Easiest computed reactions found for C=C/C=C/Cl, by partner (gas phase, electronic energies; relative to separate molecules; closed-shell steps only; ±2 kJ/mol)

- methylamine → CNC/C=C\CCl (barrier 140 kJ/mol, reaction energy -58 kJ/mol)
- hydrogen cyanide → ClC1C=CCC=N1 (barrier 116 kJ/mol, reaction energy -101 kJ/mol)
- pyrrole → C=C[C@@H]1[C@@H](Cl)[C@@H]2C=C[C@H]1N2 (barrier 115 kJ/mol, reaction energy -7 kJ/mol)
- 1-methoxybutadiene → CO/C=C/[C@@H]1CCC=C[C@H]1Cl (barrier 94 kJ/mol, reaction energy -172 kJ/mol)
- borane → BC(Cl)CC=C (barrier -23 kJ/mol, reaction energy -119 kJ/mol)
- water → C/C=C\C(O)Cl (barrier 239 kJ/mol, reaction energy -52 kJ/mol)